Calculated barriers (gas phase, electronic energies; relative to separate molecules; closed-shell steps only)

product, barrier (kcal/mol)

From C=COC(=O)F.NCCCON
C=COC(=O)NCCCON.F	20.1 ± 0.8
C=COC(O)(F)NCCCON	29.5 ± 0.8
C=COC(O)(F)NOCCCN	34.5 ± 0.8
C=CO.NCCCONC(=O)F	35.8 ± 0.8
From CC/C=C/CC(=O)CN
CC/C=C/C/C(O)=C/N	80.5 ± 0.6
CCCC1CC(=O)CN1	85.2 ± 0.6
From F[C@]12C[C@@H]1S2
C=CC(F)=S	25.7 ± 0.3
C=C(F)C=S	26.4 ± 0.4
From CC/C(N)=C/[Si@H]1CN(C)[C@H]1C
CCC(=N)/C=[SiH]/CN(C)CC	55.9 ± 0.8
CCC(=N)/C=[SiH]/C(C)N(C)C	56.5 ± 0.8
CCC(=N)C[Si@H]1CN(C)[C@H]1C	61.7 ± 0.8
C=C[SiH](/C=C(\N)CC)CNC	71.0 ± 0.8
From C=CC(N)S/N=C(/C)SC
CSC(C)(C/C=C\N)N=S	35.6 ± 0.7
C=CC1NC(C)=NS1.CS	45.1 ± 0.7
C=CC=N.CSC(C)N=S	54.4 ± 0.7
From C=C/C=C(/N)OC1(F)C=C1
C=C[C@H](C(N)=O)[C@@H]1C=C1F	27.2 ± 0.7
NC(=O)/C=C\CC1(F)C=C1	51.2 ± 0.7
C=CC=C=N.OC1(F)C=C1	64.0 ± 0.7
From COC(F)(OC#N)N(C)O
COC1(F)OC(=N)ON1C	55.8 ± 0.7
C[N+](C)(O)C([O-])(F)OC#N	64.2 ± 0.7
C=NC(F)(OC)OC#N.O	66.0 ± 0.7
CN(O)C1(F)OCC(=N)O1	85.3 ± 0.7
COC(F)(NCO)OC#N	94.7 ± 0.7
CN=O.CO.N#CO[C]F	95.4 ± 0.7
From CNOC(C)(O)CBr
CC(=O)CBr.CNO	48.3 ± 0.6
CNOC(C)(Br)CO	55.8 ± 0.6
C=N.CC(O)(O)CBr	60.4 ± 0.6
C=C(O)CBr.CNO	67.5 ± 0.6
CNO/C(C)=C/Br.O	73.3 ± 0.6
CBr.CNOC(C)=O	84.2 ± 0.6